[1,2] shift of a group: 6 computed examples (electronic energies, gas phase; closed-shell steps only)

(barrier, reaction energy; kcal/mol)
C=C(CC)C(C)(S)Br → C=C(CC)[C-](C)[SH+]Br: 31.8 ± 0.6, +20.6 ± 0.6
CN1CC(Cl)(Br)S1 → CN1C[C-](Cl)[S+]1Br: 31.9 ± 0.5, +19.8 ± 0.5
C[C@@H](O)C(C)(C)[C@H](S)Br → CC(O)C(C)(C)[CH-][SH+]Br: 36.7 ± 0.6, +22.4 ± 0.6
CC(C)(F)C(=O)C(=N)N → CC(C)(F)C(=O)N[C]N: 48.5 ± 0.6, +13.6 ± 0.6
BrC#CC1CS1 → Br[C]C1=CCS1: 54.0 ± 2.0, +33.2 ± 2.0
CCC1(Cl)CNOCS1 → CCC1(Cl)C[NH+]([O-])CS1: 62.0 ± 2.1, +15.6 ± 0.6